Calculated reactions, lowest barriers found (gas phase, electronic energies; products apart; from a machine-learned potential, ±0.4 kcal/mol)

# N=C(O)C(N)=O

| product | reaction energy (kcal/mol) | barrier (kcal/mol) |
|---|---|---|
| NC(=O)C(N)=O | -15.1 | 36.3 |
| N=C([O-])C(=[NH2+])O | 35.9 | 37.5 |
| N=C(O)C(=N)O | 12.9 | 49.2 |
| N.N=C=O.[C-]#[O+] | 18.0 | 49.5 |
| NC1(O)NC1=O | 46.4 | 56.4 |
| N#CC(N)=O.O | 17.2 | 70.7 |
| N=C=O.NC=O | 7.9 | 90.7 |